Loss of ammonia, calculated (gas phase, no zero-point energy; products apart; closed-shell steps only; from a machine-learned potential, ±0.6 kcal/mol)

barrier, reaction energy in kcal/mol
C/C(NN)=C(/N)O → CC(=N)C(=N)O.N: 31.8, -29.2
C=C(C)/C(C)=N/C(N)O → C=C(C)/C(C)=N/C=O.N: 39.1, +6.1
CCC1=CC(C)(N)NO1 → CCc1cc(C)no1.N: 48.8, -14.0
NC1C=C(O)OCN1 → N.O=C1C=CNCO1: 56.3, -6.0
NN[C@H]1C[C@H](O)N=N1 → N.N=C1CC(O)N=N1: 60.2, -11.8
CC/C=C(/P)CNCN → C=NC/C(P)=C\CC.N: 60.9, +14.8
NC(N)C(F)P(N)SSCO → N.N/C=C(\F)P(N)SSCO: 62.5, +12.8
CC(C)(C)/C(C(=N)N)=C(\Cl)Br → CC(C)(C)/C(C#N)=C(\Cl)Br.N: 64.8, +9.9
CC/N=C1/OCCC(N)C1=O → CC/N=C1/OCC=CC1=O.N: 66.2, +13.7
C=C1OCCC1(C)N → C=C1CCOC1=C.N: 74.6, +16.5